Substitution at carbon, calculated reaction energy and barrier (gas phase, electronic energies; relative to the pair in contact; products in contact; closed-shell steps only; from a machine-learned potential)

(reaction energy, barrier; kcal/mol)
O=C(Cl)CF.O=N[O-] | O=NOC(=O)CF.[Cl-] | -3.9 ± 0.6 | 2.0 ± 0.6
CC(=O)[O-].O=C(Cl)Cc1ccccc1 | CC(=O)OC(=O)Cc1ccccc1.[Cl-] | -23.1 ± 1.0 | 0.6 ± 1.0
CC#CCC(=O)Cl.[OH-] | CO.[C-]#CCC(=O)Cl | 9.1 ± 0.6 | 41.5 ± 0.6
CC(=O)Cl.O=P([O-])(O)O | CC(=O)OP(=O)(O)O.[Cl-] | -30.4 ± 0.6 | 6.2 ± 0.6
O=C(Cl)CC(F)F.O=P([O-])(O)O | O=C(CC(F)F)OP(=O)(O)O.[Cl-] | -19.8 ± 0.8 | 8.6 ± 0.8
CC(=O)[O-].O=C(Cl)Cc1cccs1 | CC(=O)OC(=O)Cc1cccs1.[Cl-] | -18.9 ± 0.9 | 1.2 ± 0.9
CC#[O+].O=CCC(=O)Cl | C/[O+]=C/CC(=O)Cl.[C-]#[O+] | 16.1 ± 0.6 | 69.9 ± 0.6
CC(=O)[O-].N#CCCC(=O)Cl | CC(=O)OCCC(=O)Cl.[C-]#N | 25.9 ± 0.8 | 48.5 ± 0.8
C=[O+]C.O=C(O)CC(=O)Cl | C=O.COC(=[OH+])CC(=O)Cl | -5.1 ± 0.7 | 52.6 ± 0.7
BrCc1ccccc1.C=[N+]([O-])[O-] | C=[N+]([O-])OCc1ccccc1.[Br-] | -14.6 ± 0.9 | 10.4 ± 1.0
C=C[O-].CC(=O)OCC(=O)Cl | CC(=O)[O-].O=CCCC(=O)Cl | -36.4 ± 0.8 | 55.6 ± 0.8
CSCC(=O)Cl.[Br-] | CSCC(=O)Br.[Cl-] | 10.6 ± 0.6 | 12.3 ± 0.7
N#CCC(=O)Cl.[Br-] | O=C(Cl)CBr.[C-]#N | 41.7 ± 0.6 | 45.5 ± 0.5
CC(=O)[O-].O=C(Cl)C[N+](=O)[O-] | CC(=O)OC(=O)C[N+](=O)[O-].[Cl-] | -17.6 ± 0.8 | 1.3 ± 0.8
C=[O+]C.O=C(Cl)CCO | C/[O+]=C(\Cl)CCO.C=O | -3.8 ± 0.6 | 43.2 ± 0.7
CC(=O)CCC(=O)Cl.[Br-] | CC(=O)CCC(=O)Br.[Cl-] | 10.4 ± 0.8 | 15.0 ± 0.8
C=[N+]([O-])[O-].OCCCS | C=[N+]([O-])OCCCO.[SH-] | 15.6 ± 0.6 | 37.8 ± 0.6
O=C(Cl)CS.[Br-] | O=C(Br)CS.[Cl-] | 11.8 ± 0.5 | 12.5 ± 0.5
C#CCC(=O)Cl.C=[O+]C | C#CC/C(Cl)=[O+]/C.C=O | 4.2 ± 0.6 | 22.2 ± 0.6
O=C(Cl)CF.[Br-] | O=C(Br)CF.[Cl-] | 6.0 ± 0.5 | 9.3 ± 0.5
CS(=O)CC(=O)Cl.[Br-] | CBr.O=C(Cl)CS[O-] | 35.9 ± 0.7 | 64.4 ± 0.6
C[S-].N#CCCC(=O)Cl | CSCCC(=O)Cl.[C-]#N | 8.3 ± 0.6 | 41.6 ± 0.6
C=C[O-].CC(=O)Cl | CC(=O)CC=O.[Cl-] | -39.2 ± 0.5 | 2.9 ± 0.5
CC(=O)[O-].O=C(Cl)CCl | CC(=O)OC(=O)CCl.[Cl-] | -17.1 ± 0.6 | 1.5 ± 0.6
O=C(O)CCC(=O)Cl.[Br-] | O=C(O)CCC(=O)Br.[Cl-] | 14.3 ± 0.8 | 14.9 ± 0.8